Computed reactions, easiest found (gas phase, electronic energies; products apart; machine-learned potential)

reaction, barrier, reaction energy (eV)
C=C(Cl)C(CF)(N=O)[SiH2]C>>C/C(Cl)=C(/CF)[SiH](C)N=O  2.30 ± 0.03  -0.50 ± 0.09
C=C(Cl)C(CF)(N=O)[SiH2]C>>C#CC(CF)(N=O)[SiH2]C.Cl  2.79 ± 0.03  1.30 ± 0.03
C=C(Cl)C(CF)(N=O)[SiH2]C>>C=C(Cl)[C@@H](CF)[Si@@H](C)N=O  2.85 ± 0.03  -0.34 ± 0.09
C=C(Cl)C(CF)(N=O)[SiH2]C>>C#CCl.C[SiH2]/C(CF)=N/O  3.02 ± 0.03  1.22 ± 0.03